Calculated reactions, lowest barriers found (electronic energies, gas phase; reactants and products apart; closed-shell steps only)

{"reactant": "CBC.CN(C)CC(=O)F", "reactions_kcal_mol": [{"product": "CB(C)OC(F)CN(C)C", "barrier": 8.5, "reaction_energy": -44.0, "error": 0.7, "type": "addition"}, {"product": "CB(C)CN(C)CC(=O)F.[H][H]", "barrier": 32.3, "reaction_energy": 4.2, "error": 0.7}, {"product": "C.CBC(C(=O)F)N(C)C", "barrier": 40.0, "reaction_energy": -2.3, "error": 0.7}]}

* * *

{"reactant": "CC(=O)CC(=O)F.Cl", "reactions_kcal_mol": [{"product": "CC(O)(Cl)CC(=O)F", "barrier": 26.1, "reaction_energy": -11.6, "error": 0.6, "type": "addition"}, {"product": "CC(=O)CC(O)(F)Cl", "barrier": 33.4, "reaction_energy": 0.1, "error": 0.6, "type": "addition"}]}

* * *

{"reactant": "CC1CC(=O)N(C)C1=O", "reactions_kcal_mol": [{"product": "CC1C=C(O)N(C)C1=O", "barrier": 79.2, "reaction_energy": 26.4, "error": 0.6, "type": "[1,3] hydrogen shift"}, {"product": "COC1=NC(=O)CC1C", "barrier": 80.2, "reaction_energy": 25.2, "error": 0.6, "type": "[1,3] shift of a group"}, {"product": "CC1=C(O)N(C)C(=O)C1", "barrier": 81.8, "reaction_energy": 26.1, "error": 0.6, "type": "[1,3] hydrogen shift"}, {"product": "CNC(=O)CC(C)=C=O", "barrier": 87.7, "reaction_energy": 39.0, "error": 0.6}, {"product": "CNC(=O)C(C)C=C=O", "barrier": 87.7, "reaction_energy": 37.3, "error": 0.6}, {"product": "C/N=C1/CC(C)C(=O)O1", "barrier": 95.5, "reaction_energy": 22.9, "error": 0.6, "type": "[1,3] shift of a group"}]}

* * *

{"reactant": "BC.O=C(F)CCF", "reactions_kcal_mol": [{"product": "CBOC(F)CCF", "barrier": 5.4, "reaction_energy": -46.9, "error": 0.6, "type": "addition"}, {"product": "CBF.O=CCCF", "barrier": 13.6, "reaction_energy": -36.2, "error": 0.6}, {"product": "CBC(CF)C(=O)F.[H][H]", "barrier": 25.0, "reaction_energy": 0.6, "error": 0.6}]}

* * *

{"reactant": "C=C=C[SiH](C)N", "reactions_kcal_mol": [{"product": "C#CC[SiH](C)N", "barrier": 46.7, "reaction_energy": 2.2, "error": 0.4, "type": "[1,3] shift of a group"}, {"product": "C#CC.C[SiH]=N", "barrier": 54.4, "reaction_energy": 53.9, "error": 0.4}, {"product": "C#CC.C=[SiH]N", "barrier": 62.4, "reaction_energy": 55.4, "error": 0.4}]}

* * *

{"reactant": "C=COC.O=C(F)Cc1ccc(Cl)cc1", "reactions_kcal_mol": [{"product": "COCCC(C(=O)F)c1ccc(Cl)cc1", "barrier": 69.8, "reaction_energy": -21.0, "error": 1.1, "type": "addition"}]}